Isomers, calculated energies in kcal/mol (electronic energies, gas phase; best shapes found; machine-learned potential, ±0.8 kcal/mol)

| isomer | energy |
|---|---|
| CC(=N)/C=C(\C=O)NPCO | 0.0 |
| CC1=NO[C@H]2[C@H](NPCO)[C@@H]12 | 40.1 |
| CC1=CC(NPCO)=CON1 | 43.9 |